Addition, calculated reaction energy (gas phase, no zero-point energy; relative to separate molecules; closed-shell steps only)

(reaction energy; eV)
C=P.[SiH3][SiH2]Cl>>CP[SiH]([SiH3])Cl  -1.78 ± 0.02
C#CC[SiH2]Cl.c1ccoc1>>C#C[C@H]([SiH2]Cl)[C@H]1C=CCO1  -0.13 ± 0.03
NC(=O)[SiH2]Cl.Nc1ccccc1>>NC(=O)[Si@H](Cl)[C@H]1C=CCC(N)=C1  -0.03 ± 0.04
C=P.Cl[SiH2]Cl>>PC[SiH](Cl)Cl  -1.64 ± 0.02
Cl[SiH2]c1ccco1.O=CO>>O=CO[C@H]1C=CO[C@@H]1[SiH2]Cl  0.28 ± 0.03
C=P.CC(=O)[SiH2]Cl>>CPO/C(C)=[SiH]/Cl  -0.12 ± 0.02
OC[SiH2]Cl.c1ccncc1>>OC[SiH](Cl)N1C=CCC=C1  -0.73 ± 0.03
CC(=O)C1CP1.CCCP>>CCCPO[C@H](C)[C@H]1CP1  -0.63 ± 0.03
CN1CC2=C(C1)OO2.NBC/C=C/S>>CN1C[C@H]2OO[C@@]2([C@H](C=S)CBN)C1  -2.60 ± 0.04
C=C(C)[SiH2]Cl.S>>CC(CS)[SiH2]Cl  -0.80 ± 0.02
C=CC(=C)C.NC[SiH2]Cl>>C/C=C(/C)C[SiH](Cl)CN  -1.40 ± 0.03
C=C/C=C/OC.CS(=O)(=O)[SiH2]Cl>>COC/C=C/C[SiH](Cl)S(C)(=O)=O  -1.24 ± 0.04
Cl[SiH2]Cl.O=CO>>OCO[SiH](Cl)Cl  -1.39 ± 0.02
C1=CCC=C1.Cl[SiH2]Cc1ccccc1>>Cl[Si@H](Cc1ccccc1)[C@@H]1C=CCC1  -1.24 ± 0.04
N=C1CC(=O)N1.OC1=CC=NC1>>O=C1C[C@H](N[C@H]2C=NCC2=O)N1  -0.41 ± 0.04
O=C(O)[SiH2]Cl.c1ccoc1>>O=C(OC1CC=CO1)[SiH2]Cl  -0.05 ± 0.03
C=CC=C.COc1ccc([SiH2]Cl)cc1>>C=C/C=C\[C@@]1(OC)C=C[C@H]([SiH2]Cl)C=C1  0.58 ± 0.04
C=C[SiH2]Cl.CS>>CSCC[SiH2]Cl  -1.07 ± 0.02
CN.Cl[SiH2]c1ccccc1>>NCC1([SiH2]Cl)C=CCC=C1  0.40 ± 0.03
BC.Cc1ccc([SiH2]Cl)cc1>>BCC1C=C(C)CC=C1[SiH2]Cl  0.49 ± 0.03
C1=CCC=C1.CC(=O)[SiH2]Cl>>CC(=O)[Si@H](Cl)[C@H]1C=CCC1  -1.25 ± 0.03
C1=CCC=C1.C=CC[SiH2]Cl>>C=CC[Si@H](Cl)[C@H]1C=CCC1  -1.22 ± 0.03
C=CO.Cl[SiH2]Cc1ccccc1>>O=CCC1CC=CC=C1C[SiH2]Cl  0.11 ± 0.04
C=CC=C.[SiH3][SiH2]Cl>>C/C=C\C[SiH2][SiH2]Cl  -1.31 ± 0.02
CC1(Br)C=CO1.NC(=O)CCl>>C[C@]1(Br)OC[C@H]1OC(=N)CCl  -0.47 ± 0.03